Calculated start, saddle point and product (gas phase, no zero-point energy; ±0.6 kcal/mol)

N#CC(O)(S)C(=N)O → N#CC(O)([S-])C(=[NH2+])O ([1,4] hydrogen shift)

12
reactant, positions in Å
N 0.40 2.98 -0.13
C 0.17 1.89 0.17
C -0.10 0.50 0.58
O -1.41 0.44 1.08
S 1.15 0.05 1.82
C -0.04 -0.43 -0.65
N 0.49 -1.57 -0.59
O -0.70 0.15 -1.67
H -1.37 -0.08 1.89
H 1.24 -1.21 1.37
H 0.38 -2.11 -1.44
H -0.75 -0.46 -2.41

12
transition state, 12.4 kcal/mol above the reactant
N 0.49 2.97 -0.19
C 0.22 1.91 0.19
C -0.11 0.55 0.64
O -1.46 0.52 1.08
S 1.06 -0.08 1.84
C -0.09 -0.38 -0.59
N 0.63 -1.42 -0.48
O -0.85 -0.01 -1.59
H -1.41 0.16 1.98
H 1.12 -1.28 0.62
H 0.68 -2.14 -1.18
H -0.83 -0.65 -2.31

12
product, 11.6 kcal/mol relative to the reactant
N 0.47 2.98 -0.21
C 0.21 1.93 0.20
C -0.10 0.56 0.67
O -1.46 0.51 1.08
S 1.05 -0.01 1.90
C -0.08 -0.36 -0.56
N 0.62 -1.43 -0.48
O -0.82 0.00 -1.57
H -1.40 0.19 1.99
H 1.12 -1.44 0.47
H 0.65 -2.15 -1.18
H -0.81 -0.64 -2.29

Bond lengths, start to saddle to product (Å; atoms in order): S5–H10 1.34, 1.72, 2.03; N7–H10 2.13, 1.21, 1.07